Loss of water: 10 computed examples (electronic energies, gas phase; products apart; closed-shell steps only; ±2 kJ/mol)

reaction energy in kJ/mol
NC(O)(CO)C(=O)Cl → N=C(CO)C(=O)Cl.O: 60
N=C=C1CCCOC1O → N#CC1=COCCC1.O: -67
ON1CNC[SiH2]C1 → C1=NCNC[SiH2]1.O: -82
C[C@H]1C[C@@]2(O)CCC(O)=C12 → CC1C=C2CCC(O)=C21.O: 93
C[C@]1(S)SCC[C@@H]1O → CC1(S)C=CCS1.O: 59
CC/C(O)=C(\C)C(C)F → CC=C=C(C)C(C)F.O: 116
CS[C@](N)(C=N)[C@H](O)CO → C=C(O)C(N)(C=N)SC.O: 40
CC(O)N(S)CON → C=CN(S)CON.O: 87
CC(C)[C@H](NO)[C@@](O)(S)CF → CC(C)C(NO)C(=S)CF.O: 47
CC1=NNC=C=C1C(N)O → CC1=NNC=C=C1C=N.O: 72